Computed reactions, easiest found (electronic energies, gas phase; products apart; closed-shell steps only)

reaction, reaction energy, barrier (kcal/mol)
N#Cc1ccc(CCN)cc1 >> C=Cc1ccc(C#N)cc1.N  13.6 ± 0.8  62.1 ± 0.8
N#Cc1ccc(CCN)cc1 >> N#CC1=CC=C2CCNC2C1  21.2 ± 0.8  78.2 ± 0.8
CC(=O)NCC(N)[SiH3] >> C[C@@H]1NC[C@H](N)[SiH2]O1  -16.6 ± 0.6  40.3 ± 0.6
CC(=O)NCC(N)[SiH3] >> C[C@@]1(O)NC[C@H]([SiH3])N1  10.3 ± 0.6  47.2 ± 0.6
CC(=O)NCC(N)[SiH3] >> C=C(O)NCC(N)[SiH3]  26.1 ± 0.6  67.9 ± 0.6
CC(=O)NCC(N)[SiH3] >> CC(=O)NCC[SiH2]N  -33.7 ± 0.6  70.3 ± 0.6
CC(=O)NCC(N)[SiH3] >> C.NC([SiH3])CN=C=O  16.3 ± 0.6  87.2 ± 0.6
CC(=O)NCC(N)[SiH3] >> C=NC(C)=O.NC[SiH3]  34.8 ± 0.6  108.0 ± 0.6
CS(=O)CCN >> C=CN.CSO  15.7 ± 0.5  37.8 ± 0.4
CS(=O)CCN >> [CH2-][S+](O)CCN  28.9 ± 0.4  50.6 ± 0.4
CS(=O)CCN >> C[S+](O)[CH-]CN  29.1 ± 0.4  51.4 ± 0.5
CS(=O)CCN >> C/S([O-])=C/C[NH3+]  44.2 ± 0.4  55.0 ± 0.4
CS(=O)CCN >> C=N.[CH2-][S+](C)O  50.5 ± 0.4  59.0 ± 0.4
CS(=O)CCN >> C=CS(C)=O.N  16.8 ± 0.4  60.9 ± 0.4
CS(=O)CCN >> C1CN1.CSO  32.7 ± 0.4  72.3 ± 0.5
CS(=O)CCN >> [CH2-][S+](C)OCN  31.6 ± 0.4  73.4 ± 0.4
CC(=O)CC(N)P(C)C >> C=C(C)O.CP(C)C=N  30.7 ± 0.6  43.5 ± 0.6
CC(=O)CC(N)P(C)C >> CP(C)[C@@H]1C[C@@](C)(O)N1  13.6 ± 0.6  52.3 ± 0.6
CC(=O)CC(N)P(C)C >> C=C(O)CC(N)P(C)C  8.6 ± 0.6  70.7 ± 0.6
CC(=O)CC(N)P(C)C >> C/C(O)=C/C(N)P(C)C  5.8 ± 0.6  73.5 ± 0.6
CC(=O)CC(N)P(C)C >> C.CP(C)C(N)C=C=O  26.1 ± 0.6  91.2 ± 0.6
COc1ccc(CC(N)OC(F)(F)F)cc1 >> COc1ccc(/C=C/OC(F)(F)F)cc1.N  21.7 ± 1.1  78.4 ± 1.1
COc1ccc(CC(N)OC(F)(F)F)cc1 >> COc1ccc(C)cc1.N=COC(F)(F)F  22.1 ± 1.1  107.2 ± 1.1
N[C@@H](COc1ccccc1)[C@H]1CO1 >> N/C(=C\CO)COc1ccccc1  -17.0 ± 0.9  66.7 ± 0.9
N[C@@H](COc1ccccc1)[C@H]1CO1 >> N[C@@H](C=O)[C@H]1CO1.c1ccccc1  9.4 ± 0.9  103.8 ± 1.0
NCCc1ccco1 >> C=C1CC=CO1.C=N  40.1 ± 0.6  59.5 ± 0.6
NCCc1ccco1 >> C=Cc1ccco1.N  12.4 ± 0.6  66.1 ± 0.6
NCCc1ccco1 >> C=C1C=CCO1.C=N  37.7 ± 0.6  74.8 ± 0.6
NCCc1ccco1 >> C1=COC2(C1)CCN2  21.5 ± 0.6  82.6 ± 0.6
NCCc1ccco1 >> N[C@@H]1C[C@@]12C=CCO2  30.9 ± 0.6  83.9 ± 0.6
NCCc1ccco1 >> NC/C=C1\C=CCO1  16.1 ± 0.6  89.0 ± 0.6
NCCc1ccco1 >> NCCC=C=CC=O  30.3 ± 0.6  89.2 ± 0.6
NCCc1ccco1 >> C1=C2CCNC(C1)O2  35.4 ± 0.6  97.1 ± 0.6
NCCc1ccco1 >> C=N.Cc1ccco1  21.8 ± 0.6  104.3 ± 0.7
CC(N)S >> CC([NH3+])[S-]  23.1 ± 0.3  32.6 ± 0.3
CC(N)S >> CC=N.S  16.6 ± 0.3  40.5 ± 0.3
CC(N)S >> C=CN.S  19.6 ± 0.3  49.6 ± 0.3
CC(N)S >> C=CS.N  18.2 ± 0.3  74.3 ± 0.3
CC(N)S >> C.NC=S  4.5 ± 0.3  84.2 ± 2.0
CC(C)C(N)C[N+](=O)[O-] >> C=[N+]([O-])O.CC(C)C=N  34.3 ± 0.6  42.8 ± 0.6
CC(C)C(N)C[N+](=O)[O-] >> C=C(N)C(C)C.O=NO  13.7 ± 0.6  53.1 ± 0.6
CC(C)C(N)C[N+](=O)[O-] >> CC(C)C(N)CON=O  3.2 ± 0.6  64.5 ± 0.6
CC(C)C(N)C[N+](=O)[O-] >> CC(C)C(N)/C=[N+](\[O-])O  12.8 ± 0.6  67.9 ± 0.6
CC(C)C(N)C[N+](=O)[O-] >> CC(C)C(N)/C=[N+](/[O-])O  14.6 ± 0.6  72.4 ± 0.6
Nc1ccc(C(N)CCO)cc1 >> C=O.CC(N)c1ccc(N)cc1  20.9 ± 0.8  94.8 ± 0.8
C=CCC(N)C[SiH3] >> C=CC.N=CC[SiH3]  17.8 ± 0.5  52.4 ± 0.5
C=CCC(N)C[SiH3] >> C=CC.N/C=C/[SiH3]  16.9 ± 0.5  57.1 ± 0.5
C=CCC(N)C[SiH3] >> C=CC/C=C/[SiH3].N  15.9 ± 0.5  62.9 ± 0.5
C=CCC(N)C[SiH3] >> C=C/C=C/C[SiH3].N  11.1 ± 0.5  68.4 ± 0.5
C=CCC(N)C[SiH3] >> C[C@@H]1C[C@H](C[SiH3])N1  5.3 ± 0.5  75.0 ± 0.5
C=CCC(N)C[SiH3] >> C=CCC=N.C[SiH3]  17.4 ± 0.5  99.6 ± 0.5
NCCC1CCC1 >> C=CC1CCC1.N  13.9 ± 0.5  72.8 ± 0.5
NCCC1CCC1 >> C=N.CC1CCC1  21.1 ± 0.5  107.3 ± 0.5